Lowest calculated barriers found (gas phase, no zero-point energy; reactants and products apart; closed-shell steps only)

C=C(C)N(C)C(N)CCC

| product | barrier (kcal/mol) | reaction energy (kcal/mol) |
|---|---|---|
| C=C(C)N(C)C=N.CCC | 88 ± 1 | +8 ± 1 |
| C=NC(=C)C.CCC[CH-][NH3+] | 93 ± 1 | +86 ± 1 |

CNC1CP1C.N=C/C(O)=C\N

| product | barrier (kcal/mol) | reaction energy (kcal/mol) |
|---|---|---|
| CN([C@H]1CP1C)[C@](O)(C=N)CN | 63 ± 1 | -12 ± 1 |

C=C[C@H]([C@@H](N)C(C)=O)N(C)N

| product | barrier (kcal/mol) | reaction energy (kcal/mol) |
|---|---|---|
| C/C=C/C(N)C(C)=O.C=NN | 54 ± 1 | +8 ± 1 |

C=C(NC)N(O)C(C)CC

| product | barrier (kcal/mol) | reaction energy (kcal/mol) |
|---|---|---|
| C/C=C/C.CN/C(C)=N\O | 52 ± 1 | +6 ± 1 |
| C=C(/N=C(\C)CC)NC.O | 58 ± 1 | -29 ± 1 |
| C=C(NC)N(C)C(O)CC | 95 ± 1 | -30 ± 1 |

C/C=C/[C@H]1[C@@H](C)[C@]12CS2

| product | barrier (kcal/mol) | reaction energy (kcal/mol) |
|---|---|---|
| C/C=C/[C@@H]1CC(=S)[C@@H]1C | 43 ± 2 | -12 ± 1 |
| C=CC1(C/C=C/C)CS1 | 60 ± 2 | -13 ± 1 |
| C/C=C/[C@@H]1/C(=C\S)[C@@H]1C | 61 ± 2 | +5 ± 1 |
| C/C=C/CC(C)C1=CS1 | 82 ± 2 | +16 ± 1 |
| C/C=C/C(CC)C1=CS1 | 89 ± 2 | +18 ± 1 |

O=CC(Cl)N1CN1

| product | barrier (kcal/mol) | reaction energy (kcal/mol) |
|---|---|---|
| O=CNC/N=C\Cl | 42 ± 1 | -52 ± 1 |
| C1N=N1.O/C=C/Cl | 43 ± 1 | +19 ± 1 |
| [CH2-]/[NH+]=N/C(Cl)C=O | 44 ± 1 | -1 ± 1 |
| NC/N=C(/Cl)C=O | 52 ± 1 | -34 ± 1 |
| NC/N=C(\Cl)C=O | 56 ± 1 | -40 ± 1 |
| C1=NN1.O/C=C/Cl | 68 ± 1 | +40 ± 1 |
| C1=NN1.O/C=C\Cl | 69 ± 1 | +35 ± 1 |